Reactions found by calculation (gas phase, electronic energies; products apart; closed-shell steps only)

C[C:3]1([N:2]=[CH2:1])CSNCC1=[O:4] → C[C:3]1=C([OH:4])CNSC1.[CH:1]#[N:2] (loss of hydrogen cyanide): broken C1–H5, N2–C3; formed O4–H5; Ea = 46.8 ± 0.8 kcal/mol, ΔE 9.6 ± 0.7 kcal/mol

C=NC1(C)C[S:1]N[CH2:2]C1=O → C=NC1(C)C[SH+:1]N[CH:2]=C1[O-] (hydrogen shift): broken C2–H3; formed S1–H3; Ea = 61.5 ± 0.7 kcal/mol, ΔE 56.3 ± 0.7 kcal/mol

C=NC1(C)C(=O)C[NH:3][S:2][CH2:1]1 → C=NC(C)(C(=O)C[NH2:3])[CH:1]=[S:2] (rearrangement): broken C1–H4, S2–N3; formed N3–H4; Ea = 63.3 ± 0.7 kcal/mol, ΔE 8.6 ± 0.7 kcal/mol

C=NC1(C)C[S:1][NH:2][CH2:3][C:4]1=O → C=NC(C)(C[S-:1])[C:4](=O)[NH+:2]=[CH2:3] (rearrangement): broken S1–N2, C3–C4; formed N2–C4; Ea = 65.0 ± 0.7 kcal/mol, ΔE 37.1 ± 0.7 kcal/mol

CC1([N:2]=[CH2:1])CS[NH:3]CC1=O → CC12CS[N:3](CC1=O)[CH2:1][NH:2]2 (rearrangement): broken N3–H4; formed C1–N3, N2–H4; Ea = 94.6 ± 0.8 kcal/mol, ΔE -13.1 ± 0.7 kcal/mol

* * *

C[C@H]1[C@@](C)(Cl)C(C)(C)[C@H:3]2[C@@H:1]1[CH2:2]2 → C[C@H]1[C@@](C)(Cl)C(C)(C)[C:3](=[CH2:2])[CH2:1]1 (rearrangement): broken C1–C2, C3–H4; formed C1–H4; Ea = 63.3 ± 2.2 kcal/mol, ΔE -10.7 ± 0.8 kcal/mol

* * *

C[C@H](O)[C@@:1]1([OH:2])CC=NS[NH:3]1 → CC(O)[C:1](C/C=N\S[NH2:3])=[O:2] (rearrangement): broken C1–N3, O2–H4; formed N3–H4; Ea = 41.4 ± 0.7 kcal/mol, ΔE 4.5 ± 0.7 kcal/mol

C[C@H](O)[C@@:1]1([OH:2])CC=NS[NH:3]1 → CC(O)[C:1]1=[N:3]SN=CC1.[OH2:2] (loss of water): broken C1–O2, N3–H4; formed O2–H4; Ea = 56.0 ± 0.7 kcal/mol, ΔE 5.1 ± 0.7 kcal/mol

C[C@@H]([C@@]1(O)C[CH:2]=[N:3]SN1)[OH:1] → C[C@H]1[C@@]2(O)C[C@@H:2]([O:1]1)[NH:3]SN2 (rearrangement): broken O1–H4; formed O1–C2, N3–H4; Ea = 59.8 ± 0.7 kcal/mol, ΔE -2.0 ± 0.7 kcal/mol

* * *

C(=[O:1])[O:2][C:3]1=[CH:4][S:5]1 → C([O:1][CH:4]=[C:3]=[S:5])=[O:2] (rearrangement): broken O2–C3, C4–S5; formed O1–C4; Ea = 11.6 ± 0.4 kcal/mol, ΔE -28.5 ± 0.4 kcal/mol

* * *

CCP(C(C)[OH:3])[CH:1]=[O:2] → CCP1[C@@H](C)[O:3][C@@H:1]1[OH:2] (rearrangement): broken O3–H4; formed C1–O3, O2–H4; Ea = 49.9 ± 0.6 kcal/mol, ΔE 8.8 ± 0.6 kcal/mol

CC[P:1](C=O)[CH:2](C)[OH:3] → CC[P:1](C=O)(=[CH:2]C)[OH:3] ([1,2] shift of a group): broken C2–O3; formed P1–O3; Ea = 63.3 ± 0.6 kcal/mol, ΔE 8.0 ± 0.6 kcal/mol

CCP(C=O)[CH:1]([CH3:2])[OH:3] → CCP(C=O)[CH:1]=[CH2:2].[OH2:3] (loss of water): broken C1–O3, C2–H4; formed O3–H4; Ea = 71.2 ± 0.6 kcal/mol, ΔE 13.8 ± 0.6 kcal/mol

* * *

C/[N:1]=C1\CC(F)C1=[C:2]=O → C[N:1]1C2=C(C(F)C2)[C:2]1=O (ring closure (ring of 4)): formed N1–C2; Ea = 48.6 ± 0.7 kcal/mol, ΔE 40.8 ± 0.6 kcal/mol

C/N=C1/C(=C=O)[CH:2]([F:3])[CH2:1]1 → C/N=C1/C(=C=O)[CH:2]=[CH:1]1.[FH:3] (loss of hydrogen fluoride): broken C1–H4, C2–F3; formed F3–H4; Ea = 61.2 ± 0.6 kcal/mol, ΔE 22.7 ± 0.6 kcal/mol

C/N=[C:1]1\[CH2:2][CH:3](F)[C:4]1=C=O → CN=[C:1]=[C:4]=C=O.F[CH:3]=[CH2:2] (retro-[2+2] cycloaddition): broken C1–C2, C3–C4; Ea = 67.4 ± 0.8 kcal/mol, ΔE 23.8 ± 0.6 kcal/mol